Easiest computed reactions found for C/C=C/C1CO1, by partner (gas phase, no zero-point energy; relative to separate molecules; closed-shell steps only; from a machine-learned potential, ±2 kJ/mol)

phenol: CC[C@H]([C@@H]1C=CC=CC1=O)[C@H]1CO1, barrier 152 kJ/mol, ΔE -14 kJ/mol
silane: C/C=C/CCO[SiH3], barrier 187 kJ/mol, ΔE -260 kJ/mol
hydrazine: C[C@@H](C[C@H]1CO1)NN, barrier 191 kJ/mol, ΔE -86 kJ/mol
phosphine: CC[C@@H](P)[C@@H]1CO1, barrier 195 kJ/mol, ΔE -97 kJ/mol
trimethylamine: CC[C@@H](CN(C)C)[C@@H]1CO1, barrier 396 kJ/mol, ΔE -92 kJ/mol